Easiest reactions found, calculated (gas phase, electronic energies; reactants and products apart; closed-shell steps only; machine-learned potential)

reaction, barrier, reaction energy (eV)
BC(C=N)C/C(N)=C/C>>B[C@H]1CC(=N)[C@H](C)[C@@H]1N,1.94 ± 0.03,-0.54 ± 0.03
C=C[C@]1(C)O[C@@H](C)[C@@H](C)C1=O>>C/C=C(/C)C(=O)C(C)C(C)=O,2.24 ± 0.02,-0.09 ± 0.02
C=C[C@]1(C)O[C@@H](C)[C@@H](C)C1=O>>CC1=C2OCC[C@]2(C)O[C@H]1C,2.90 ± 0.09,0.34 ± 0.02
C=C[C@]1(C)O[C@@H](C)[C@@H](C)C1=O>>C#C.CC1=C(O)[C@H](C)[C@H](C)O1,3.10 ± 0.02,2.30 ± 0.02
C=C[C@]1(C)O[C@@H](C)[C@@H](C)C1=O>>C=C[C@]1(C)[OH+][C@@H](C)C(C)=C1[O-],3.27 ± 0.02,2.58 ± 0.02
C=C[C@]1(C)O[C@@H](C)[C@@H](C)C1=O>>C=C=C(C)C(=O)[C@H](C)[C@H](C)O,3.33 ± 0.02,0.88 ± 0.02
C=C[C@]1(C)O[C@@H](C)[C@@H](C)C1=O>>C=C[C@]1(C)O[C@@H](C)C(C)=C1O,3.45 ± 0.02,0.44 ± 0.02
CCCON(CF)CNC>>CCCO.CNC/N=C\F,2.88 ± 0.03,-0.95 ± 0.03
CC1(S)OCNC12CC2>>CC(=S)C1(NCO)CC1,1.50 ± 0.03,0.20 ± 0.03
CC1(S)OCNC12CC2>>C=C(S)C1(NCO)CC1,2.82 ± 0.03,0.52 ± 0.03
CC1(S)OCNC12CC2>>CC1=C(CCS)NCO1,3.14 ± 0.09,-0.38 ± 0.03
C/C(=C\Br)CC(C)(O)S>>CC(=S)C/C(C)=C/Br.O,1.84 ± 0.03,0.49 ± 0.03
C/C(=C\Br)CC(C)(O)S>>CC(=O)C/C(C)=C/Br.S,2.11 ± 0.03,0.38 ± 0.03
CP1CC1C#N.OCC1OCO1>>CP1COCC1C#N.O=CCO,3.39 ± 0.04,-1.22 ± 0.04
C/C=C(\S)C/C=C/S>>C[C@H]1C(=S)CC[C@H]1S,1.86 ± 0.09,-0.81 ± 0.02
C/C=C(\S)C/C=C/S>>CC[C@]1(S)C[C@@H]1C=S,1.92 ± 0.02,0.26 ± 0.02
C/C=C(\S)C/C=C/S>>CCC(=S)C/C=C/S,2.34 ± 0.02,-0.03 ± 0.02
C/C=C(\S)C/C=C/S>>C=CCS.CC#CS,3.25 ± 0.02,1.73 ± 0.02
CC#CC(O)C(C)(C)S>>CC(C)=S.CC=C=CO,2.04 ± 0.03,1.05 ± 0.03
CC#CC(O)C(C)(C)S>>CC1=CC(O)C(C)(C)S1,2.63 ± 0.03,-1.41 ± 0.03
CC#CC(O)C(C)(C)S>>C=C=C=CC(C)(C)S.O,3.21 ± 0.03,1.02 ± 0.03
CC#CC(O)C(C)(C)S>>C/C=C1/SC(C)(C)C1O,3.25 ± 0.03,-0.71 ± 0.03
CC#CC(O)C(C)(C)S>>C/C=C1/OC1C(C)(C)S,3.34 ± 0.03,0.31 ± 0.03
CC#CC(O)C(C)(C)S>>C#CC.CC(C)(S)C=O,3.69 ± 0.03,0.72 ± 0.03
CC#CC(O)C(C)(C)S>>C.CC#CC(O)C(C)=S,3.96 ± 0.09,0.85 ± 0.03
CB1OC(=O)CC1=O>>C=C1OB(C)C(=O)O1,2.25 ± 0.03,0.33 ± 0.03
CB1OC(=O)CC1=O>>O=C1CBOC(=O)C1,2.65 ± 0.02,0.03 ± 0.02
CB1OC(=O)CC1=O>>CB1OC(=O)C=C1O,2.96 ± 0.03,-0.11 ± 0.03
CB1OC(=O)CC1=O>>CB1OC(O)=CC1=O,3.22 ± 0.03,0.62 ± 0.03
CC(N)CONC=S>>CC(N)CO/N=C/S,1.44 ± 0.02,0.00 ± 0.02
CC(N)CONC=S>>CC(N)C=O.N=CS,1.64 ± 0.03,-0.89 ± 0.02
CC(N)CONC=S>>CC1CONCSN1,2.76 ± 0.02,0.40 ± 0.03
CC(N)CONC=S>>CC(N)CO.N=C=S,3.21 ± 0.02,-1.44 ± 0.02
C=CC(C)F.C=N/C(S)=C/C>>C=NC(=S)[C@H](C)[C@H](C)[C@H](C)F,0.91 ± 0.03,-1.37 ± 0.03
C=CC(C)F.C=N/C(S)=C/C>>C=NC(=S)[C@H](C)CC[C@H](C)F,0.94 ± 0.03,-1.41 ± 0.03
C=CC(C)F.C=N/C(S)=C/C>>C=C[C@](C)(F)[C@](S)(CC)N=C,1.93 ± 0.09,-0.78 ± 0.03
C/C(=C\S)C(C)(C)N>>CC(C)=C(C)C=S.N,2.35 ± 0.02,0.47 ± 0.02
C/C(=C\S)C(C)(C)N>>C=C(C=S)C(C)(C)N.[H][H],2.47 ± 0.02,1.51 ± 0.02
C/C(=C\S)C(C)(C)N>>C=C(C)/C(C)=C/S.N,3.18 ± 0.02,0.53 ± 0.02
C/C(=C\S)C(C)(C)N>>C/C=C\S.CC(C)=N,4.20 ± 0.02,0.73 ± 0.02